Calculated reactions, lowest barriers found (gas phase, electronic energies; relative to separate molecules; products apart, ions in contact)

CC[C@@](N)(O)[C@H](O)C(C)=O
1. C/C(O)=C/O.CCC(=N)O; activation energy 38 ± 1 kcal/mol, energy change 24 ± 1 kcal/mol
2. CCC(=O)C(O)C(C)=O.N; activation energy 38 ± 1 kcal/mol, energy change 10 ± 1 kcal/mol  (loss of ammonia)
3. CC[C@@]1(N)O[C@@](C)(O)[C@H]1O; activation energy 50 ± 1 kcal/mol, energy change 12 ± 1 kcal/mol
4. CCC(=N)C(O)C(C)=O.O; activation energy 58 ± 1 kcal/mol, energy change 14 ± 1 kcal/mol  (loss of water)
5. CC/C(N)=C(/O)C(C)=O.O; activation energy 64 ± 1 kcal/mol, energy change 9 ± 1 kcal/mol  (loss of water)
6. CCC(N)(O)/C(O)=C(/C)O; activation energy 75 ± 1 kcal/mol, energy change 12 ± 1 kcal/mol  ([1,3] hydrogen shift)
7. C[C@@]1(O)CC[C@@](N)(O)[C@@H]1O; activation energy 82 ± 1 kcal/mol, energy change -1 ± 1 kcal/mol
8. CC.CC(=O)C(O)C(N)=O; activation energy 87 ± 1 kcal/mol, energy change -2 ± 1 kcal/mol  (loss of ethane)

CC(=O)C12O[S+]1[C-]2O.N=C=C1C=NC1
1. CC(=O)C1=C([O-])SO1.[NH2+]=C=C1C=NC1; activation energy 23 ± 1 kcal/mol, energy change 18 ± 1 kcal/mol
2. CC(O)(C(=N)C1=C=NC1)C12O[S+]1[C-]2O; activation energy 80 ± 2 kcal/mol, energy change 47 ± 2 kcal/mol  (addition)

BC1=NCOC1(C)C
1. CC1(C)[BH2-]C#[N+]CO1; activation energy 19 ± 1 kcal/mol, energy change 12 ± 1 kcal/mol  ([1,2] shift of a group)
2. CC1(C)OCN2BC21; activation energy 49 ± 1 kcal/mol, energy change -1 ± 1 kcal/mol
3. [BH2-]=C1[NH+]=COC1(C)C; activation energy 52 ± 1 kcal/mol, energy change 5 ± 1 kcal/mol  ([1,2] hydrogen shift)
4. Bc1ncoc1C.C; activation energy 65 ± 1 kcal/mol, energy change -7 ± 1 kcal/mol  (loss of methane)
5. B=C1NCOC1(C)C; activation energy 72 ± 1 kcal/mol, energy change 32 ± 1 kcal/mol  ([1,3] hydrogen shift)

CC(=C=O)N1CCS1
1. C/C(C=O)=N/CC=S; activation energy 24 ± 2 kcal/mol, energy change -20 ± 1 kcal/mol
2. CC1=NCCSC1=O; activation energy 25 ± 2 kcal/mol, energy change -52 ± 1 kcal/mol  ([1,3] shift of a group)

CC1(S)ONS1.O=C/N=C/CCl
1. C[C@@]1(S)ON([C@H](CCl)/N=C\O)S1; activation energy 2 ± 1 kcal/mol, energy change -20 ± 1 kcal/mol  (addition)
2. C[C@@]1(S[C@H](CCl)/N=C\O)ONS1; activation energy 13 ± 1 kcal/mol, energy change -21 ± 1 kcal/mol  (addition)
3. C[C@@]1(S)ON([C@H](O)/N=C/CCl)S1; activation energy 26 ± 1 kcal/mol, energy change -14 ± 1 kcal/mol  (addition)

C#CC1=C(Cl)OC(O)NN1
1. C#CC(NNC=O)C(=O)Cl; activation energy 24 ± 1 kcal/mol, energy change -16 ± 1 kcal/mol
2. C#CC(=N)C(=O)Cl.N=CO; activation energy 24 ± 1 kcal/mol, energy change -13 ± 1 kcal/mol  (retro-[4+2] cycloaddition)
3. C#C/C(N/[NH+]=C/O)=C(/[O-])Cl; activation energy 27 ± 1 kcal/mol, energy change 24 ± 1 kcal/mol  (ring opening)
4. C#C/C(NN)=C(\Cl)OC=O; activation energy 44 ± 1 kcal/mol, energy change 5 ± 1 kcal/mol
5. C#CC1=C(Cl)OC=NN1.O; activation energy 63 ± 1 kcal/mol, energy change 16 ± 1 kcal/mol  (loss of water)
6. C#C/C(=C\Cl)NNC(=O)O; activation energy 80 ± 1 kcal/mol, energy change -21 ± 1 kcal/mol